Lowest calculated barriers found (electronic energies, gas phase; products apart; closed-shell steps only; machine-learned potential, ±0.7 kcal/mol)

product, barrier, reaction energy (kcal/mol)

Reactions of C=C[C@H](C)[C@@](C)(CO)SC
CS[C@]1(C)CO[C@H](C)[C@@H]1C	56.0	-11.2
CS[C@]1(C)COCC[C@@H]1C	68.9	-12.9
C=C[C@H](C)[C@H](C)SC.C=O	104.7	20.8